Computed reactions, easiest found (gas phase, no zero-point energy; reactants and products apart; closed-shell steps only; from a machine-learned potential)

product, barrier, reaction energy (kcal/mol)

# C=NC(O)Cl.CC(S)P(C)C
C[C@H](SCN[C@@H](O)Cl)P(C)C	30.9 ± 0.8	-19.9 ± 0.8  (addition)
C[C@H](SN(C)[C@@H](O)Cl)P(C)C	78.2 ± 0.8	-13.9 ± 0.8  (addition)
CP(C)[C@](C)(S)CN[C@@H](O)Cl	80.6 ± 0.8	-23.2 ± 0.8  (addition)

* * *

# C[C@]12CC(Br)=C[C@H]1O2
C=C(Br)/C=C\C(C)=O	40.6 ± 0.6	-3.9 ± 0.6
CC1(O)C=CC(Br)=C1	57.0 ± 0.6	-9.3 ± 0.6
CC1CC(Br)=CC1=O	59.1 ± 2.1	-28.6 ± 0.6
C=C1CC(Br)=CC1O	61.7 ± 0.6	-7.7 ± 0.6
CC1C=C(Br)C=CO1	64.6 ± 0.6	-8.1 ± 0.6
CC1=CC(Br)C=CO1	69.7 ± 0.6	-16.8 ± 0.6

* * *

# CB(C)O
C.CB=O	62.0 ± 0.3	7.3 ± 0.3  (loss of methane)
CB1CO1.[H][H]	118.3 ± 2.0	64.7 ± 0.3  (loss of hydrogen)
OB1CC1.[H][H]	121.1 ± 2.0	64.4 ± 0.3  (loss of hydrogen)

* * *

# CC1=C[BH2-][OH+]C(N)=C1Cl
C/C(=C/[BH2-][OH2+])C(Cl)=C=N	45.4 ± 0.6	19.4 ± 0.6
CC1=C(Cl)C(=[NH2+])[BH-](O)C1	48.3 ± 0.7	-43.0 ± 0.6
CC1=C(Cl)C(=N)[OH+][BH2-]C1	67.5 ± 0.6	-11.9 ± 0.6  ([1,5] hydrogen shift)

* * *

# CC[C@H](C)[C@@H](C)O[C@H](O)CF
CC[C@H](C)[C@@H](C)O.O=CCF	48.5 ± 0.8	16.5 ± 0.8

* * *

# C=CC(O)(O)F.CP1CNCO1
CC(N1COP(C)C1)C(O)(O)F	53.1 ± 0.8	-22.4 ± 0.9  (addition)
CP1OCNCCC1C(O)(O)F	57.2 ± 2.2	-25.4 ± 0.8
C[C@H]([C@@H]1NCOP1C)C(O)(O)F	84.8 ± 0.8	-32.3 ± 0.8  (addition)
CP1OCNC1CCC(O)(O)F	86.3 ± 0.9	-27.8 ± 0.8  (addition)

* * *

# C=CC(=C)C(C)(C)CO
C=CC(C)=C(C)C.C=O	42.3 ± 0.4	16.8 ± 0.4  (loss of formaldehyde)
C=CC1COCC1(C)C	73.3 ± 0.4	-7.8 ± 0.4
C/C=C1\COCC1(C)C	74.8 ± 0.4	-10.4 ± 0.4
C=C[C@]1(C)C[C@]1(C)CO	77.2 ± 2.1	6.6 ± 0.4
C=CC(=C)C(C)C.C=O	92.0 ± 0.4	18.3 ± 0.4  (loss of formaldehyde)

* * *

# CC/N=C(/SC)C(=O)NP
C/C=N/C(SC)=C(\O)NP	45.4 ± 0.7	11.3 ± 0.7  ([1,5] hydrogen shift)
CC[NH+]1PNC([O-])=C1SC	47.4 ± 0.7	17.4 ± 0.7
C=C.CSC(=N)C(=O)NP	69.3 ± 0.7	18.9 ± 0.7  (loss of ethylene)
C/C=N/[C@]1(SC)O[C@H]1NP	69.4 ± 0.7	33.5 ± 0.7
C=S.CCN=C=C(O)NP	75.3 ± 0.7	72.6 ± 0.7
CC/N=C/SC.O=C=NP	81.5 ± 0.8	12.4 ± 0.7